Easiest reactions found, calculated (electronic energies, gas phase; products apart, ions in contact; closed-shell steps only; ±0.5 kcal/mol)

Reactant: C[C@@H](N)[C@@H](F)NO
Product: CC(N)/C=N\O.F
Barrier: 48 kcal/mol
Reaction energy: +7 kcal/mol

Reactant: C[C@@H](N)[C@@H](F)NO
Product: CC(N)C(=N)F.O
Barrier: 66 kcal/mol
Reaction energy: -30 kcal/mol

Reactant: CC(=O)CC/C(O)=[O+]/CCC(=O)O
Product: CC1=CCC(OCCC(=O)O)=[O+]1.O
Barrier: 55 kcal/mol
Reaction energy: +16 kcal/mol